Substituent effects on [R]CC=O with isoprene (addition), computed (gas phase, no zero-point energy; relative to separate molecules; lowest routes found; ±0.5 kcal/mol)

R = carboxy: C=CC(=C)C.O=CCC(=O)O → C=CC(=C)CC(O)CC(=O)O

| R | barrier (kcal/mol) | reaction energy (kcal/mol) |
|---|---|---|
| carboxy | 27 | -14 |
| dimethylamino | 35 | -16 |
| methoxymethyl | 31 | -15 |
| methoxy | 33 | -16 |
| H | 31 | -12 |